Computed reactant, transition state and product (electronic energies, gas phase; ±0.6 kcal/mol)

OC1CSC(C#CBr)=C1Cl → OC1=C(Cl)C(=C=[C-]Br)[SH+]C1 (hydrogen shift)

14
reactant, positions in Å
O 1.130 -0.620 -2.181
C 1.083 -0.538 -0.775
C 1.619 0.830 -0.373
S 0.795 1.312 1.177
C -0.567 0.248 0.807
C -1.749 0.313 1.578
C -2.745 0.382 2.259
Br -4.226 0.469 3.254
C -0.307 -0.599 -0.200
Cl -1.385 -1.803 -0.766
H 0.703 -1.440 -2.447
H 1.680 -1.342 -0.326
H 2.695 0.834 -0.225
H 1.350 1.540 -1.153

14
transition state, 59.3 kcal/mol above the reactant
O 1.431 -1.063 -2.040
C 1.001 -0.470 -0.894
C 1.520 0.912 -0.604
S 0.896 0.976 1.086
C -0.608 0.265 0.660
C -1.715 0.257 1.524
C -2.678 0.254 2.258
Br -4.110 0.263 3.329
C -0.308 -0.588 -0.401
Cl -1.396 -1.745 -1.042
H 0.770 -1.709 -2.317
H 1.591 -0.442 0.862
H 2.603 0.982 -0.558
H 1.079 1.693 -1.234

14
product, 51.1 kcal/mol relative to the reactant
O 1.284 -0.923 -2.287
C 0.860 -0.412 -1.103
C 1.564 0.811 -0.595
S 0.850 0.988 1.057
C -0.610 0.244 0.642
C -1.681 0.188 1.542
C -2.623 0.130 2.305
Br -4.058 0.131 3.376
C -0.308 -0.641 -0.468
Cl -1.435 -1.797 -1.049
H 0.596 -1.513 -2.617
H 1.694 -0.039 1.507
H 2.641 0.726 -0.493
H 1.303 1.694 -1.188

Changing bonds at start, saddle and product (Å; atoms numbered as listed): C2–H12 1.10, 1.85, 2.76; S4–H12 3.18, 1.60, 1.40


OC[N+]#CCC1CC1 → C=CCCC#[N+]CO

18
reactant, positions in Å
C -0.901 1.381 -0.219
C -0.998 -0.047 0.029
N -1.068 -1.172 0.231
C 0.528 1.889 -0.161
C 1.519 1.316 0.807
C 1.671 1.064 -0.669
H -1.531 1.863 0.532
H -1.353 1.551 -1.199
H 0.568 2.952 -0.338
H 1.212 0.488 1.431
H 2.201 2.001 1.283
H 1.465 0.069 -1.037
H 2.459 1.577 -1.197
C -1.273 -2.641 0.408
O -1.602 -3.210 -0.783
H -0.355 -3.003 0.865
H -2.108 -2.713 1.097
H -0.819 -3.510 -1.252

18
transition state, 69.5 kcal/mol above the reactant
C -0.940 1.295 -0.783
C -1.312 -0.064 -0.360
N -1.454 -1.122 0.062
C 0.211 1.698 0.080
C 2.645 1.088 0.706
C 1.541 1.148 -0.180
H -1.814 1.935 -0.673
H -0.693 1.236 -1.847
H 0.033 2.314 0.948
H 2.614 1.577 1.669
H 3.599 0.760 0.326
H 1.608 0.514 -1.063
H 1.607 2.235 -0.603
C -1.655 -2.509 0.557
O -1.968 -3.340 -0.476
H -0.737 -2.751 1.088
H -2.494 -2.440 1.242
H -1.175 -3.716 -0.868

18
product, -7.9 kcal/mol relative to the reactant
C -0.826 1.303 -0.914
C -1.082 0.034 -0.253
N -1.241 -0.958 0.293
C 0.448 1.957 -0.338
C 2.314 0.554 0.533
C 1.645 1.072 -0.496
H -1.711 1.927 -0.784
H -0.717 1.082 -1.978
H 0.287 2.201 0.710
H 2.035 0.776 1.556
H 3.179 -0.072 0.379
H 1.965 0.860 -1.510
H 0.577 2.894 -0.880
C -1.488 -2.292 0.910
O -1.821 -3.196 -0.051
H -0.580 -2.513 1.467
H -2.329 -2.136 1.579
H -1.038 -3.634 -0.398

Changing bonds at start, saddle and product (Å; atoms numbered as listed): C4–C5 1.50, 2.59, 2.49; C6–H13 1.08, 1.17, 2.15; C4–H13 2.21, 1.64, 1.09


O=C1C=C2CCC(C1)C2 → C=CCCC(=C)C=C=O

19
reactant, positions in Å
O 0.730 2.324 2.059
C 0.494 1.416 1.300
C 1.313 0.184 1.086
C 0.631 -0.875 0.607
C 0.897 -1.424 -0.763
C -0.062 -0.414 -1.499
C -1.024 0.184 -0.405
C -0.603 1.534 0.209
C -0.863 -0.824 0.738
H 2.364 0.340 0.868
H 0.573 -2.454 -0.900
H 1.930 -1.318 -1.083
H -0.639 -0.912 -2.276
H 0.526 0.375 -1.968
H -2.039 0.259 -0.791
H -1.463 2.030 0.662
H -0.202 2.218 -0.542
H -1.217 -0.454 1.698
H -1.325 -1.788 0.527

19
transition state, 49.8 kcal/mol above the reactant
O 0.440 2.170 2.332
C 0.648 1.332 1.543
C 1.330 0.201 1.103
C 0.588 -0.898 0.657
C 0.826 -1.383 -0.746
C -0.043 -0.360 -1.558
C -1.028 0.336 -0.615
C -0.713 1.617 -0.156
C -0.747 -0.983 1.011
H 2.293 0.439 0.663
H 0.453 -2.395 -0.890
H 1.873 -1.355 -1.042
H -0.567 -0.853 -2.376
H 0.604 0.398 -1.999
H -2.067 0.038 -0.644
H -1.464 2.203 0.355
H 0.068 2.177 -0.651
H -1.127 -0.473 1.887
H -1.345 -1.812 0.655

19
product, 8.6 kcal/mol relative to the reactant
O 1.113 1.992 2.784
C 1.301 1.161 1.996
C 1.501 0.219 1.096
C 0.474 -0.796 0.803
C 0.430 -1.260 -0.626
C 0.123 -0.127 -1.616
C -1.214 0.497 -1.370
C -1.396 1.771 -1.025
C -0.379 -1.250 1.728
H 2.432 0.262 0.550
H -0.322 -2.045 -0.718
H 1.393 -1.704 -0.891
H 0.157 -0.539 -2.627
H 0.897 0.640 -1.553
H -2.077 -0.154 -1.467
H -2.382 2.176 -0.852
H -0.554 2.441 -0.904
H -0.318 -0.934 2.761
H -1.158 -1.950 1.461

Bond lengths, start to saddle to product (Å; atoms in order): C2–C8 1.55, 2.19, 4.10; C7–C9 1.53, 2.11, 3.65